Isomers by computed energy, kcal/mol (gas phase, no zero-point energy; best shapes found; ±0.6 kcal/mol)

isomer,energy
CNC(=N)C(=N)O,0
C=N/C(N)=C(\N)O,19
NC1=NCC1(N)O,19
C=N/C(N)=C(\[NH3+])[O-],32

isomer,energy
CC(O)(CP)CCN,0
CC(P)(CO)CCN,1
CCC(O)(P)CCN,5

isomer,energy
C=CC#CC(C)/C=C(\C)N,0
CC=C=C=C(C)CC(C)=N,0
CC=C=C=C(C)/C=C(\C)N,1
C=CC#C[C@@]1(C)C[C@@]1(C)N,8

isomer,energy
CC1=CCCN=C1Br,0
CC1=C(Br)N=CCC1,3
CC1=C(Br)NCC=C1,5
C[C@@H]1[C@H]2CC=N[C@@]12Br,14
C[C@@]12C=CCN1[C@H]2Br,22
CC1=C(Br)N2CC2C1,22
C=C/C(C)=C(/Br)N=C,26